Computed reactions, easiest found (gas phase, electronic energies; reactants and products apart; closed-shell steps only)

From CCNCS
→ CC[NH2+]C[S-]: ΔE 21 ± 1 kcal/mol; barrier 31 ± 1 kcal/mol
→ C=NCC.S: ΔE 17 ± 1 kcal/mol; barrier 43 ± 1 kcal/mol
→ C=C.NCS: ΔE 21 ± 1 kcal/mol; barrier 75 ± 1 kcal/mol
→ CCNC=S.[H][H]: ΔE 16 ± 1 kcal/mol; barrier 78 ± 1 kcal/mol

* * *

From NCC1OCCN1O
→ NCC1N=CCO1.O: ΔE -28 ± 1 kcal/mol; barrier 56 ± 1 kcal/mol
→ NCC1=NCCO1.O: ΔE -37 ± 1 kcal/mol; barrier 70 ± 1 kcal/mol
→ N/C=C/N(O)CCO: ΔE 10 ± 1 kcal/mol; barrier 76 ± 1 kcal/mol
→ C=CN(O)C(O)CN: ΔE 4 ± 1 kcal/mol; barrier 87 ± 1 kcal/mol
→ NC[C@H]1N[C@@H](O)CO1: ΔE -39 ± 1 kcal/mol; barrier 87 ± 1 kcal/mol
→ CCOC(CN)N=O: ΔE 17 ± 1 kcal/mol; barrier 106 ± 1 kcal/mol

* * *

From C#CO[SiH2]C.C=CC1=CC1N
→ C[SiH2]OC1=CCC=C2[C@H]1[C@H]2N: ΔE -66 ± 1 kcal/mol; barrier 29 ± 1 kcal/mol
→ C#CO[Si@H](C)C/C=C1\C[C@H]1N: ΔE -43 ± 1 kcal/mol; barrier 33 ± 1 kcal/mol
→ C#CO[Si@H](C)[C@H]1/C(=C\C)[C@@H]1N: ΔE -47 ± 1 kcal/mol; barrier 34 ± 1 kcal/mol
→ C#CO[Si@H](C)[C@H]1/C(=C/C)[C@@H]1N: ΔE -47 ± 1 kcal/mol; barrier 49 ± 1 kcal/mol

* * *

From O=NNCCO
→ NCCON=O: ΔE 12 ± 1 kcal/mol; barrier 53 ± 1 kcal/mol
→ N=NOCCO: ΔE 8 ± 1 kcal/mol; barrier 55 ± 1 kcal/mol
→ ON1NCCO1: ΔE 32 ± 1 kcal/mol; barrier 58 ± 1 kcal/mol
→ C=CO.N=NO: ΔE 18 ± 1 kcal/mol; barrier 61 ± 1 kcal/mol
→ N=CCO.N=O: ΔE 28 ± 2 kcal/mol; barrier 61 ± 1 kcal/mol
→ C=CNN=O.O: ΔE 11 ± 1 kcal/mol; barrier 73 ± 1 kcal/mol
→ C=N.O=NCO: ΔE 28 ± 1 kcal/mol; barrier 80 ± 1 kcal/mol
→ C=O.CNN=O: ΔE 20 ± 1 kcal/mol; barrier 85 ± 2 kcal/mol
→ O=CCNN=O.[H][H]: ΔE 28 ± 1 kcal/mol; barrier 96 ± 1 kcal/mol

* * *

From C=CC1=C(C)NO1
→ C=CC(=O)C(C)=N: ΔE -57 ± 1 kcal/mol; barrier 19 ± 1 kcal/mol
→ C=C1NO/C1=C/C: ΔE 0 ± 1 kcal/mol; barrier 44 ± 1 kcal/mol

* * *

From CC1(CN=O)C=CC1
→ C=C/C=C(/C)CN=O: ΔE -11 ± 1 kcal/mol; barrier 36 ± 1 kcal/mol
→ C=NOC1C=C(C)C1: ΔE -9 ± 1 kcal/mol; barrier 37 ± 1 kcal/mol
→ CC1(/C=N/O)C=CC1: ΔE -16 ± 1 kcal/mol; barrier 61 ± 1 kcal/mol

* * *

From C#CC/C(OC)=C(/O)Cl
→ C=C1CC1(OC)C(=O)Cl: ΔE -14 ± 1 kcal/mol; barrier 44 ± 1 kcal/mol
→ C#CCC(=C=O)OC.Cl: ΔE 21 ± 1 kcal/mol; barrier 56 ± 1 kcal/mol
→ C#CC=C=C(O)Cl.CO: ΔE 33 ± 1 kcal/mol; barrier 74 ± 1 kcal/mol
→ C=C1CO/C(=C(\O)Cl)C1: ΔE -33 ± 1 kcal/mol; barrier 79 ± 2 kcal/mol
→ C#CCC(=O)C(C)(O)Cl: ΔE -27 ± 1 kcal/mol; barrier 80 ± 2 kcal/mol

* * *

From NC(N)(S)C1(Br)CN1
→ N[C@]([NH3+])([S-])[C@@]1(Br)CN1: ΔE 10 ± 1 kcal/mol; barrier 31 ± 1 kcal/mol
→ N=C(CBr)C(N)(N)S: ΔE -17 ± 1 kcal/mol; barrier 48 ± 1 kcal/mol
→ N.N=C(S)C1(Br)CN1: ΔE 11 ± 1 kcal/mol; barrier 53 ± 1 kcal/mol
→ N=C(N)C1(Br)CN1.S: ΔE 6 ± 1 kcal/mol; barrier 54 ± 1 kcal/mol
→ C/N=C(\Br)C(N)(N)S: ΔE -15 ± 1 kcal/mol; barrier 60 ± 1 kcal/mol

* * *

From CC(=S)/C=N\Cl.OC1C=CSC1
→ CC(S)(Cl)C#N.OC1C=CSC1: ΔE -33 ± 1 kcal/mol; barrier 31 ± 1 kcal/mol
→ CC(=S)CN(Cl)C1C=C(O)CS1: ΔE -19 ± 1 kcal/mol; barrier 39 ± 1 kcal/mol

* * *

From C=C(C)C#CS.NC/C=N/F
→ C=C(C)C(=C=S)C(CN)NF: ΔE -28 ± 1 kcal/mol; barrier 12 ± 1 kcal/mol

* * *

From C=C=C(CC)C1CCN1
→ C=C=C(C=C)CC.C=N: ΔE 12 ± 1 kcal/mol; barrier 59 ± 2 kcal/mol
→ C=C.C=C=C(C=N)CC: ΔE 8 ± 1 kcal/mol; barrier 61 ± 2 kcal/mol
→ C1=NCC1.C=C=CCC: ΔE 22 ± 1 kcal/mol; barrier 74 ± 2 kcal/mol

* * *

From CCC(C)C/C(C)=C/N
→ C=C(C)CN.C=CCC: ΔE 29 ± 1 kcal/mol; barrier 64 ± 1 kcal/mol
→ C.C=C(C)C/C(C)=C/N: ΔE 19 ± 1 kcal/mol; barrier 98 ± 2 kcal/mol